Ring opening, calculated (gas phase, electronic energies)

(barrier, reaction energy; kJ/mol)
C1=C2NCCC12>>[C]1C=CCCN1  44 ± 2  -114 ± 2
C#CNC1=CN1>>C#CN[C]C=N  65 ± 2  -78 ± 2
C/C=C1/ON(F)C1=C=S>>C/C=C([O-])\C(C#[S+])=N\F  85 ± 9  -49 ± 9
NC(=O)C1=CCO1>>C=CC(=O)C(N)=O  137 ± 2  -113 ± 2